Lowest calculated barriers found (gas phase, no zero-point energy; products apart; from a machine-learned potential)

reactant: CC(Cl)C(=S)C(C)(C)Cl
product: C=C(C)C(=S)C(C)Cl.Cl
barrier: 2.16 ± 0.03 eV
reaction energy: 0.77 ± 0.03 eV

reactant: CC(Cl)C(=S)C(C)(C)Cl
product: C=CC(=S)C(C)(C)Cl.Cl
barrier: 2.56 ± 0.03 eV
reaction energy: 0.74 ± 0.03 eV

reactant: CC(Cl)C(=S)C(C)(C)Cl
product: C/C(Cl)=C(\S)C(C)(C)Cl
barrier: 2.57 ± 0.03 eV
reaction energy: 0.31 ± 0.03 eV

reactant: CC(Cl)C(=S)C(C)(C)Cl
product: C[C@@H]1C[C@@](C)(Cl)C1=S.Cl
barrier: 3.47 ± 0.03 eV
reaction energy: 0.77 ± 0.03 eV

reactant: CC(Cl)C(=S)C(C)(C)Cl
product: C=CCl.CC(C)(Cl)[C]S
barrier: 3.58 ± 0.03 eV
reaction energy: 3.06 ± 0.03 eV

reactant: BCNC#CC
product: CC1=CNCB1
barrier: 2.07 ± 0.02 eV
reaction energy: -2.52 ± 0.02 eV

reactant: BCNC#CC
product: BCN1C=C1C
barrier: 3.27 ± 0.02 eV
reaction energy: 1.46 ± 0.02 eV

reactant: BCNC#CC
product: BCN=C=C=C.[H][H]
barrier: 3.88 ± 0.02 eV
reaction energy: 1.63 ± 0.02 eV

reactant: C/C=C\[C@@H]1O[Si@H]1N(O)C=O
product: C=C/C=C\[SiH](O)N(O)C=O
barrier: 0.96 ± 0.03 eV
reaction energy: -1.66 ± 0.03 eV

reactant: C/C=C\[C@@H]1O[Si@H]1N(O)C=O
product: C/C=C\[C@@H]1O[Si@H]1N=C=O.O
barrier: 3.23 ± 0.04 eV
reaction energy: -2.02 ± 0.03 eV

reactant: N[C@@H](O)C[C@@H](F)CS
product: N.O=CCC(F)CS
barrier: 1.69 ± 0.02 eV
reaction energy: 0.49 ± 0.02 eV

reactant: N[C@@H](O)C[C@@H](F)CS
product: N=CCC(F)CS.O
barrier: 2.48 ± 0.02 eV
reaction energy: 0.60 ± 0.02 eV